Isomers, calculated energies in kJ/mol (gas phase, no zero-point energy; best shapes found; ±3 kJ/mol)

isomer,energy
CN(C=O)C(O)CON,0
CN1[C@H](ON)OC[C@H]1O,28
CNC(ON)OCC=O,74
C[NH+]1C(O)[CH-]OC1ON,309